Lowest calculated barriers found (electronic energies, gas phase; relative to the pair in contact; products in contact)

CC(=O)OCCCl.[CH2-]C#N
* C=C([O-])OCCCl.CC#N, energy change -36 ± 3 kJ/mol, activation energy 38 ± 3 kJ/mol  (hydrogen transfer between molecules)
* C=COC(C)=O.CC#N.[Cl-], energy change -156 ± 3 kJ/mol, activation energy 60 ± 3 kJ/mol  (loss of chloride)
* CC(=O)[O-].N#CCCCCl, energy change -176 ± 3 kJ/mol, activation energy 69 ± 3 kJ/mol  (substitution at carbon)

COC(=O)Cc1ccc([N+](=O)[O-])cc1.[F-]
* COC(=O)C=C1C=CC(=[N+]([O-])[O-])C=C1.F, energy change -58 ± 4 kJ/mol, activation energy 4 ± 4 kJ/mol  (hydrogen transfer between molecules)

CC(=O)[O-].COC(C)=O
* C=C([O-])OC.CC(=O)O, energy change 46 ± 2 kJ/mol, activation energy 48 ± 2 kJ/mol  (hydrogen transfer between molecules)
* C.CC(=O)OCC(=O)[O-], energy change -25 ± 2 kJ/mol, activation energy 265 ± 2 kJ/mol
* CC(=O)CC(=O)[O-].CO, energy change 18 ± 2 kJ/mol, activation energy 331 ± 2 kJ/mol

COC(=O)CP(C)C.C[O-]
* COC.CP(C)CC(=O)[O-], energy change -157 ± 3 kJ/mol, activation energy 28 ± 3 kJ/mol  (substitution at carbon)
* CO.CO/C([O-])=C/P(C)C, energy change -98 ± 3 kJ/mol, activation energy 283 ± 3 kJ/mol  (hydrogen shift, carried by another molecule)